Lowest calculated barriers found (gas phase, electronic energies; products apart; closed-shell steps only)

Start: CCNC(=N)F
→ CCN=C=N.F: Ea = 201 ± 2 kJ/mol, ΔE +82 ± 2 kJ/mol
→ CC/N=C(/N)F: Ea = 219 ± 2 kJ/mol, ΔE +10 ± 2 kJ/mol
→ C=C.N=C(N)F: Ea = 232 ± 2 kJ/mol, ΔE +91 ± 2 kJ/mol

---

Start: CN1CN=C(SC(C)(C)O)O1
→ CC(C)=O.CN1CNC(=S)O1: Ea = 62 ± 3 kJ/mol, ΔE +33 ± 3 kJ/mol
→ CC(C)=O.CN1CN=C(S)O1: Ea = 185 ± 3 kJ/mol, ΔE +66 ± 3 kJ/mol
→ C=NCNC(=O)SC(C)(C)O: Ea = 242 ± 3 kJ/mol, ΔE -156 ± 3 kJ/mol

---

Start: CN(S)OC1C=CO1
→ CN(S)O/C=C/C=O: Ea = 57 ± 3 kJ/mol, ΔE -110 ± 2 kJ/mol
→ CN=S.OC1C=CO1: Ea = 181 ± 2 kJ/mol, ΔE -24 ± 9 kJ/mol

---

Start: C#C/C(S)=C(/C)C(C)N
→ C=C=C(S)/C(C)=C(\C)N: Ea = 195 ± 3 kJ/mol, ΔE -19 ± 3 kJ/mol
→ C#CC(=S)[C@H](C)[C@@H](C)N: Ea = 264 ± 3 kJ/mol, ΔE +5 ± 3 kJ/mol
→ C=C1S/C1=C(\C)C(C)N: Ea = 270 ± 3 kJ/mol, ΔE -8 ± 3 kJ/mol
→ CC=C=C(S)/C(C)=C\N: Ea = 337 ± 3 kJ/mol, ΔE -17 ± 3 kJ/mol

---

Start: N#CC1(Cl)C=CC=C1
→ N#CC1=CC=CC1Cl: Ea = 124 ± 2 kJ/mol, ΔE -33 ± 2 kJ/mol
→ N#CC1C=CC=C1Cl: Ea = 162 ± 2 kJ/mol, ΔE -22 ± 2 kJ/mol

---

Start: C=CN(C)CC(C)(C)OC
→ C=CN(C)CC(=C)C.CO: Ea = 280 ± 3 kJ/mol, ΔE +73 ± 3 kJ/mol
→ C.C=CN(C)/C=C(/C)OC: Ea = 470 ± 3 kJ/mol, ΔE +80 ± 3 kJ/mol